Substituent effects on [R]CN with cyclopentadiene (addition), calculated (electronic energies, gas phase; relative to separate molecules; lowest routes found; ±1.4 kcal/mol)

R = hydroxymethyl: C1=CCC=C1.NCCO → N[C@H](CO)[C@@H]1C=CCC1

| R | barrier relative to R = H (kcal/mol) | reaction energy (kcal/mol) |
|---|---|---|
| formyl | -13.7 | -20.2 |
| isopropyl | -2.1 | -20.2 |
| H | 0.0 | -20.4 |
| 2-hydroxyethyl | 1.8 | -16.9 |
| hydroxymethyl | 2.3 | -20.5 |
(R = H: 51.0 kcal/mol)